Calculated reactions and barriers (gas phase, no zero-point energy; products apart; closed-shell steps only)

C1CC([SH:1])=[N:2]C1>>C1CC(=[S:1])[NH:2]C1
broken S1–H3; formed N2–H3
Ea = 30 ± 1 kcal/mol, energy change -10 ± 1 kcal/mol

C1C[CH2:3][C:2]([SH:1])=N1>>C(C[CH3:3])N=[C:2]=[S:1]
broken S1–H4, C2–C3; formed C3–H4
Ea = 75 ± 1 kcal/mol, energy change -1 ± 1 kcal/mol

SC1=N[CH2:1][CH2:2][CH2:3]1>>SC(/N=[CH:1]\[CH3:2])=[CH2:3]
broken C1–H4, C2–C3; formed C2–H4
Ea = 94 ± 1 kcal/mol, energy change 22 ± 1 kcal/mol


N#CC1C(=[CH2:1])N=C[CH2:2]1>>N#CC1C([CH3:1])=NC=[CH:2]1
broken C2–H3; formed C1–H3
Ea = 74 ± 1 kcal/mol, energy change -2 ± 1 kcal/mol

C=C1N=CC[CH:1]1[C:2]#[N:3]>>C=C1N=CC[C:1]12[CH:2]=[N:3]2
broken C1–H4; formed C1–N3, C2–H4
Ea = 77 ± 2 kcal/mol, energy change 40 ± 1 kcal/mol

C=C1N=[CH:1][CH2:2]C1C#N>>C=C([N+]#[C-:1])C(C#N)[CH3:2]
broken C1–C2, C1–H3; formed C2–H3
Ea = 82 ± 1 kcal/mol, energy change 19 ± 1 kcal/mol

C=[C:1]1N=C[CH2:2][CH:3]1C#N>>C=[C:1]=N/C=[CH:2]\[CH2:3]C#N
broken C1–C3, C2–H4; formed C3–H4
Ea = 92 ± 1 kcal/mol, energy change 26 ± 1 kcal/mol


N1[C@H:2]([OH:1])[C@@H:3]1[CH2:4][Cl:5]>>N([CH:2]=[O:1])[CH:3]=[CH2:4].[ClH:5]
broken O1–H6, C2–C3, C4–Cl5; formed Cl5–H6
Ea = 33 ± 1 kcal/mol, energy change -17 ± 1 kcal/mol

ClC[C@H]1[C@@H:2]([OH:1])[NH:3]1>>ClCC([CH:2]=[O:1])[NH2:3]
broken O1–H4, C2–N3; formed N3–H4
Ea = 42 ± 1 kcal/mol, energy change -18 ± 1 kcal/mol

O[C@H]1[NH:1][C@H:2]1[CH2:3][Cl:4]>>O[C@H]1[NH:1][CH2:3][C@H:2]1[Cl:4]
broken N1–C2, C3–Cl4; formed N1–C3, C2–Cl4
Ea = 61 ± 1 kcal/mol, energy change -6 ± 1 kcal/mol

ClC[C@H]1[C@@H:2]([OH:1])[NH:3]1>>ClCC1[CH:2]=[N:3]1.[OH2:1]
broken O1–C2, N3–H4; formed O1–H4
Ea = 65 ± 1 kcal/mol, energy change 23 ± 1 kcal/mol

O[C@H]1[NH:1][C@H:2]1[CH2:3]Cl>>OC([NH2:1])/[CH:2]=[CH:3]/Cl
broken N1–C2, C3–H4; formed N1–H4
Ea = 66 ± 1 kcal/mol, energy change -12 ± 1 kcal/mol

ClC[C@@H]1N[C@@H:2]1[OH:1]>>ClCC1N[C:2]1=[O:1].[H:3][H:4]
broken O1–H3, C2–H4; formed H3–H4
Ea = 94 ± 1 kcal/mol, energy change 29 ± 1 kcal/mol